Retro-[4+2] cycloaddition, calculated reaction energy (gas phase, electronic energies; products apart; closed-shell steps only; ±0.6 kcal/mol)

(reaction energy; kcal/mol)
S=C1CC=NCO1>>C=CN=C.O=C=S  -0.1
CC1C=C=CCC1(Cl)Cl>>C#CC=C.CC=C(Cl)Cl  +17.8
NC1=C(Cl)OCO/C1=N\S>>C=O.NC(=C=NS)C(=O)Cl  +32.8
C/N=C1/N=C=NCC1=O>>C=C=O.CN=C=NC#N  -7.9
O=C1N=C=COC1=O>>C#CN=C=O.O=C=O  -50.9
CC1=NC(F)C(=O)CO1>>C=C=O.CC(=O)/N=C/F  +19.1